[4+2] cycloaddition, calculated (gas phase, no zero-point energy; relative to separate molecules; ±4 kJ/mol)

(barrier, reaction energy; kJ/mol)
C=CO.N#C/C=C/Oc1ccccc1>>O[C@@H]1C[C@@H](Oc2ccccc2)C=C=N1  155  +67
N#C/C=C\N.c1c[nH]cn1>>N[C@@H]1C=C=N[C@@H]2NC=N[C@H]12  226  +169
C#C/C=C\C#N.C=P>>C#CC1C=C=NPC1  110  -3
N#C/C=C\OC(F)(F)F.c1ccoc1>>N#C[C@@H]1[C@H](OC(F)(F)F)[C@@H]2C=C[C@H]1O2  85  -53
N#C/C=C\[SiH3].c1ccncc1>>N#C[C@@H]1[C@H]2C=C[C@H](N=C2)[C@@H]1[SiH3]  112  -10
C=CC=C.N#C/C=C\c1ccco1>>N#C/C=C\[C@@]12CC=CC[C@@H]1C=CO2  123  -79